Easiest reactions found, calculated (electronic energies, gas phase; closed-shell steps only; machine-learned potential, ±0.7 kcal/mol)

From CC#C[C@]1(C)OCN2C[C@H]21
  CC=C=C(C)C1CN1C=O   ΔE -5.1 kcal/mol   barrier 55.8 kcal/mol
  CC#CC1(C)OC[NH+]2C[C-]21   ΔE 50.1 kcal/mol   barrier 63.4 kcal/mol
  C=C(C#CC)C1CN1CO   ΔE 12.4 kcal/mol   barrier 71.5 kcal/mol